Calculated reaction path (electronic energies, gas phase; ±1.9 kJ/mol)

C[C@H](CO)[C@@H]1CC[C@H]1C → C.C[C@@H]1CC[C@H]1/C=C/O (loss of methane)

Reactant (Å):
C 0.34 1.94 0.28
C -0.09 0.67 1.02
C 0.82 0.40 2.20
O 0.74 1.50 3.10
C -0.15 -0.57 0.14
C 1.09 -0.87 -0.74
C 0.32 -0.39 -1.98
C -0.99 -0.44 -1.16
C -1.84 -1.67 -1.45
H 0.37 2.78 0.98
H -0.34 2.18 -0.52
H 1.34 1.82 -0.14
H -1.09 0.84 1.42
H 0.51 -0.52 2.70
H 1.85 0.27 1.85
H 1.33 1.34 3.83
H -0.47 -1.41 0.76
H 1.33 -1.94 -0.77
H 2.01 -0.33 -0.49
H 0.36 -1.03 -2.86
H 0.59 0.62 -2.27
H -1.61 0.45 -1.22
H -2.64 -1.77 -0.72
H -2.28 -1.62 -2.45
H -1.23 -2.58 -1.40

Transition state (Å), 396 kJ/mol above it:
C 0.97 3.00 -0.14
C -0.38 0.07 1.35
C 0.80 0.71 1.93
O 0.42 1.51 3.03
C -0.30 -1.05 0.38
C 1.03 -1.23 -0.40
C 0.31 -0.91 -1.72
C -1.05 -0.82 -0.98
C -2.05 -1.89 -1.34
H 0.24 3.16 0.64
H 1.62 3.81 -0.43
H 0.87 2.15 -0.79
H -1.34 0.51 1.57
H 1.55 -0.04 2.21
H 1.30 1.36 1.17
H 1.15 2.09 3.24
H -0.64 -1.98 0.85
H 1.43 -2.24 -0.34
H 1.82 -0.54 -0.13
H 0.35 -1.69 -2.48
H 0.62 0.02 -2.18
H -1.51 0.17 -1.03
H -2.91 -1.88 -0.67
H -2.42 -1.75 -2.36
H -1.60 -2.88 -1.29

Product (Å), at +61 kJ/mol:
C 1.40 2.71 -0.47
C -0.60 -0.40 1.68
C 0.33 0.31 2.32
O 0.02 1.03 3.45
C -0.32 -1.17 0.44
C 1.07 -1.16 -0.22
C 0.37 -1.22 -1.60
C -0.91 -0.68 -0.92
C -2.26 -1.19 -1.36
H 0.56 2.68 0.23
H 1.55 3.72 -0.83
H 1.18 2.06 -1.31
H -1.61 -0.39 2.07
H 1.36 0.34 2.01
H 2.30 2.36 0.03
H 0.81 1.48 3.75
H -0.63 -2.22 0.57
H 1.77 -1.95 0.04
H 1.56 -0.19 -0.09
H 0.23 -2.25 -1.92
H 0.79 -0.64 -2.42
H -0.89 0.41 -0.92
H -3.05 -0.83 -0.71
H -2.48 -0.87 -2.38
H -2.28 -2.29 -1.35

Changing bonds at start, saddle and product (Å; atoms numbered as listed): C1-C2 1.52, 3.55, 4.26; C3-H15 1.10, 1.12, 3.66; C1-H15 2.74, 2.12, 1.09


CC(C#CCl)SCF → CC=C=CCl.FC=S

Reactant (Å):
C 1.72 -1.19 -0.27
C 0.35 -0.61 0.09
C 0.46 0.55 0.97
C 0.54 1.51 1.68
Cl 0.64 2.82 2.66
S -0.48 -0.18 -1.48
C -2.00 0.50 -0.86
F -2.83 -0.48 -0.33
H 1.60 -2.04 -0.94
H 2.23 -1.51 0.63
H 2.33 -0.44 -0.77
H -0.25 -1.37 0.57
H -2.51 0.96 -1.70
H -1.80 1.22 -0.07

Transition state (Å), 169 kJ/mol above it:
C 1.84 -1.14 -0.49
C 0.60 -0.91 0.33
C 0.47 0.20 1.12
C -0.24 1.25 1.27
Cl -0.45 2.54 2.33
S -0.86 -0.53 -1.29
C -1.88 0.66 -0.72
F -3.00 0.31 -0.03
H 1.65 -1.85 -1.29
H 2.63 -1.54 0.14
H 2.19 -0.20 -0.93
H 0.15 -1.81 0.73
H -2.04 1.56 -1.30
H -1.05 1.22 0.31

Product (Å), at +42 kJ/mol:
C 2.18 -1.10 -0.06
C 0.96 -0.93 0.79
C 0.37 0.22 1.02
C -0.23 1.36 1.20
Cl 0.15 2.42 2.52
S -1.43 -0.62 -1.89
C -2.62 0.40 -1.59
F -3.68 0.09 -0.85
H 1.97 -1.77 -0.89
H 2.99 -1.54 0.52
H 2.52 -0.14 -0.45
H 0.53 -1.82 1.24
H -2.70 1.42 -1.94
H -1.00 1.74 0.55

Bond lengths, start to saddle to product (Å; atoms in order): C2-S6 1.83, 2.21, 3.60; C7-H14 1.09, 1.44, 3.00; C4-H14 2.94, 1.26, 1.08


C=CC1=CCC1(C)C → C=CC(C=C)=C(C)C (ring opening)

Reactant (Å):
C 0.87 -1.74 -2.42
C 0.86 -1.27 -1.17
C 0.06 -0.16 -0.71
C -0.71 0.79 -1.28
C -1.09 1.44 0.03
C -0.20 0.35 0.71
C -0.96 -0.61 1.60
C 1.04 0.90 1.41
H 0.24 -1.30 -3.19
H 1.49 -2.57 -2.71
H 1.49 -1.75 -0.43
H -0.96 1.02 -2.31
H -0.74 2.47 0.17
H -2.15 1.39 0.30
H -0.34 -1.47 1.87
H -1.27 -0.12 2.52
H -1.85 -0.99 1.09
H 0.76 1.41 2.34
H 1.73 0.10 1.66
H 1.56 1.62 0.77

Transition state (Å), 155 kJ/mol above it:
C 0.15 -1.83 -2.43
C 0.41 -1.47 -1.16
C 0.09 -0.16 -0.61
C -0.34 0.99 -1.25
C -1.11 1.68 -0.29
C 0.04 0.17 0.79
C -0.45 -0.87 1.77
C 1.02 1.14 1.40
H -0.37 -1.16 -3.10
H 0.47 -2.79 -2.82
H 0.90 -2.17 -0.51
H -0.09 1.34 -2.25
H -1.15 2.77 -0.24
H -1.94 1.18 0.17
H 0.39 -1.51 2.08
H -0.83 -0.39 2.67
H -1.22 -1.50 1.35
H 0.59 1.69 2.23
H 1.87 0.57 1.80
H 1.40 1.84 0.66

Product (Å), at -26 kJ/mol:
C -0.79 -1.50 -2.32
C -0.24 -1.42 -1.10
C 0.02 -0.17 -0.38
C -0.07 1.05 -1.20
C -0.82 2.12 -0.91
C 0.36 -0.15 0.93
C 0.42 -1.39 1.79
C 0.77 1.09 1.67
H -1.11 -0.61 -2.85
H -0.93 -2.45 -2.81
H 0.05 -2.35 -0.62
H 0.50 1.05 -2.12
H -0.84 2.98 -1.57
H -1.44 2.15 -0.02
H 1.46 -1.69 1.95
H 0.00 -1.17 2.77
H -0.13 -2.23 1.38
H -0.01 1.38 2.38
H 1.66 0.88 2.26
H 0.96 1.93 1.01

Bond lengths, start to saddle to product (Å; atoms in order): C5-C6 1.57, 2.19, 3.16